Loss of methanol, calculated (gas phase, electronic energies; products apart; closed-shell steps only)

barrier, reaction energy in kcal/mol
COC(=S)OCC(O)O>>CO.OC1COC(=S)O1  61.0 ± 0.6  12.9 ± 0.6
CCC(O)(OC)SCO[SiH2]C>>CCC(=O)SCO[SiH2]C.CO  50.1 ± 0.8  3.3 ± 0.8
CO[C@@H]1CCC[C@@]1(O)C=O>>CO.O=CC1(O)C=CCC1  73.7 ± 0.4  15.8 ± 0.4
COC(N)C(C)=O>>CC(=O)C=N.CO  58.1 ± 0.5  16.5 ± 0.5
COC(O)/C=C/C=O>>CO.O=C/C=C/C=O  46.2 ± 0.3  13.0 ± 0.3
C=NC(N)(CO)OC>>C=NC(=N)CO.CO  52.6 ± 0.6  14.5 ± 0.6
COC(=O)/C=C\CO>>CO.O=C=C/C=C/O  63.1 ± 0.4  38.0 ± 0.3
CC#CC(C)(COC)OC>>C=C=C=C(C)COC.CO  72.6 ± 0.4  24.8 ± 0.5
COCC(C)(C#N)OC>>CO.CO/C=C(/C)C#N  72.9 ± 0.6  10.2 ± 0.6
COC1(C(N)=O)CC1>>CO.NC(=O)C1=CC1  84.5 ± 0.6  46.4 ± 0.6
C=C(CC)CC(C)CO>>C=C(/C=C/C)CC.CO  90.4 ± 2.0  22.8 ± 0.4
C=CC(N)C(=C)OC>>C=C=C(N)C=C.CO  80.1 ± 0.6  27.3 ± 0.6